Loss of ethanol, calculated barrier and reaction energy (gas phase, no zero-point energy; products apart; closed-shell steps only; machine-learned potential, ±2 kJ/mol)

barrier, reaction energy in kJ/mol
CCOC(O)SCC → CCO.CCSC=O: 178, +16
CCOC(O)SCC → CCO.CCOC=S: 325, +60
C/C=C(\Br)C(O)OCC → C/C=C(\Br)C=O.CCO: 181, +49
C=CC(OC)C(=O)OCC → C=CC(=C=O)OC.CCO: 326, +189
CCO[C@]1(C)C[C@H](C)OCO1 → C=C1CC(C)OCO1.CCO: 286, +90
CCOC(C)(O)C=N → CC(=O)C=N.CCO: 193, +54
CCOC(C)(O)C=N → C=C(O)C=N.CCO: 261, +70